Calculated reactions (gas phase, electronic energies; closed-shell steps only; machine-learned potential)

reaction, barrier (kcal/mol)
CC(C)(C)/C(Br)=C/NS >> CC(C)(C)C(Br)/C=[NH+]/[S-]  55 ± 1
CC(C)(C)/C(Br)=C/NS >> CC(C)(C)C(Br)/C=N/S  65 ± 1
CC(C)(C)/C(Br)=C/NS >> CC1(C)CC1(Br)CNS  92 ± 2